Calculated reactions (electronic energies, gas phase; closed-shell steps only; ±0.6 kcal/mol)

# CCSC(OC)ONC
- C=N.CCSC(O)OC: Ea = 57.2 kcal/mol
- CCS[C]OC.C[NH2+][O-]: Ea = 61.3 kcal/mol
- CCC(ONC)SOC: Ea = 81.9 kcal/mol